Calculated reactions (electronic energies, gas phase; machine-learned potential, ±3 kJ/mol)

Start: CBC(=C=CN)NN
* C/[BH-]=C(\C=C\N)[NH+]=N, activation energy 118 kJ/mol
* CBC(/C=C\N)=N\N, activation energy 205 kJ/mol
* C/[BH-]=C(\C#CN)N[NH3+], activation energy 211 kJ/mol
* C/[BH-]=C(/C#CN)N[NH3+], activation energy 216 kJ/mol